Computed reactions and barriers (gas phase, electronic energies; from a machine-learned potential)

CC(=O)/[N:1]=C/C=C\[SH:2]>>CC(=O)[NH:1]/C=C\C=[S:2]
broken S2–H3; formed N1–H3
activation energy 3.8 ± 0.6 kcal/mol; ΔE = -15.1 ± 0.6 kcal/mol

CC(=O)/N=C/[CH:1]=C\[SH:2]>>CC(=O)/N=C/[CH2:1]C=[S:2]
broken S2–H3; formed C1–H3
activation energy 58.9 ± 0.6 kcal/mol; ΔE = 4.8 ± 0.6 kcal/mol

S/C=C\[CH:1]=N\C([CH3:2])=[O:3]>>S/C=C\[CH2:1]/N=C1\[CH2:2][O:3]1
broken C2–H4; formed C1–H4, C2–O3
activation energy 79.8 ± 0.6 kcal/mol; ΔE = 44.2 ± 0.6 kcal/mol

O=C(/[N:2]=C/C=[CH:1]\S)[CH3:3]>>O=C1[N:2](/C=C\[CH2:1]S)[CH2:3]1
broken C3–H4; formed C1–H4, N2–C3
activation energy 83.6 ± 0.6 kcal/mol; ΔE = 33.9 ± 0.6 kcal/mol

C(/N=[CH:3]\[CH:2]=[CH:1]\c1ccco1)=[CH2:4]>>C1=N[C@@H:3]2[C@@H:1](c3ccco3)[C@@H:2]2[CH2:4]1
formed C1–C3, C2–C4
activation energy 41.2 ± 0.8 kcal/mol; ΔE = -6.2 ± 0.8 kcal/mol

C=[CH:2]/N=C\C=[CH:1]\c1ccco1>>C=[C:2]=N/C=C\[CH2:1]c1ccco1
broken C2–H3; formed C1–H3
activation energy 42.0 ± 0.8 kcal/mol; ΔE = 11.4 ± 0.8 kcal/mol

C(/N=C\[CH:1]=C\c1ccco1)=[CH2:2]>>C(/N=C\[CH3:2])=[C:1]=Cc1ccco1
broken C1–H3; formed C2–H3
activation energy 44.5 ± 0.8 kcal/mol; ΔE = 16.6 ± 0.8 kcal/mol

C(/N=C\C=[CH:1]\c1ccco1)=[CH2:2]>>C1=C[CH:1](c2ccco2)[CH2:2]C=N1
formed C1–C2
activation energy 45.7 ± 2.1 kcal/mol; ΔE = -13.5 ± 0.8 kcal/mol

C=C/[N:2]=[CH:1]\C=C\c1ccco1>>C=C[NH:2][C:1]/C=C/c1ccco1
broken C1–H3; formed N2–H3
activation energy 89.2 ± 0.8 kcal/mol; ΔE = 36.9 ± 0.8 kcal/mol